[R]C(O)C(C)O (loss of methane): computed barriers for 14 substituents R (gas phase, no zero-point energy; closed-shell steps only; lowest routes found)

R = propargyl: C#CC[C@@H](O)[C@H](C)O → C.C#CCC(O)C=O

barrier, kcal/mol
C[C@@H](O)[C@@H](O)c1ccc(C#N)cc1 → C.N#Cc1ccc(C(O)C=O)cc1: 91.3 ± 0.9
C[C@@H](O)[C@@H](O)Oc1ccccc1 → C.O=CC(O)Oc1ccccc1: 96.2 ± 0.5
C[C@@H](O)[C@@H](O)[SiH3] → C.O=CC(O)[SiH3]: 87.3 ± 0.4
C[C@H](O)[C@@H](C)O → C.CC(O)C=O: 88.9 ± 0.2
C[C@@H](O)[C@@H](O)c1ccc(C(F)(F)F)cc1 → C.O=CC(O)c1ccc(C(F)(F)F)cc1: 90.6 ± 1.1
C#CC[C@@H](O)[C@H](C)O → C.C#CCC(O)C=O: 90.7 ± 0.3
C[C@@H](O)[C@@H](O)C(N)=O → C.NC(=O)C(O)C=O: 86.1 ± 0.6
C[C@@H](O)[C@@H](O)N(C)C → C.CN(C)C(O)C=O: 94.8 ± 0.6
C[C@@H](O)[C@@H](O)C=O → C.O=CC(O)C=O: 90.1 ± 0.3
C[C@@H](O)[C@@H](O)C1CCC1 → C.O=CC(O)C1CCC1: 88.0 ± 0.4
CO[C@@H](O)[C@H](C)O → C.COC(O)C=O: 97.2 ± 0.3
C=CC[C@@H](O)[C@H](C)O → C.C=CCC(O)C=O: 88.3 ± 0.4
CC(O)CO → C.O=CCO: 91.2 ± 0.3
COC[C@@H](O)[C@H](C)O → C.COCC(O)C=O: 91.0 ± 0.3